Calculated reaction energies (gas phase, electronic energies; products apart; closed-shell steps only)

Reactant: C=CC(/C=N\C)C(=C)C
Product: C=C(C)C1(/C=N\C)CC1
Reaction energy: 15 ± 3 kJ/mol

Reactant: C=CC(/C=N\C)C(=C)C
Product: C=C1CCCC1/C=N\C
Reaction energy: -72 ± 3 kJ/mol

Reactant: C=CC(/C=N\C)C(=C)C
Product: C/N=C\[C@@H]1C=CC[C@H]1C
Reaction energy: -75 ± 3 kJ/mol

Reactant: CCN=C=C(F)[SiH2]C
Product: C=C.C[SiH2]C(F)C#N
Reaction energy: -2 ± 2 kJ/mol

Reactant: CCN=C=C(F)[SiH2]C
Product: CCN=C=C[SiH](C)F
Reaction energy: -285 ± 2 kJ/mol

Reactant: CCN=C=C(F)[SiH2]C
Product: CCN[C]/C(F)=[SiH]/C
Reaction energy: 163 ± 2 kJ/mol

Reactant: CCN=C=C(F)[SiH2]C
Product: CC[NH+]1[C-]=C(F)[SiH2]C1
Reaction energy: 158 ± 2 kJ/mol

Reactant: C=C(OCl)SCS
Product: C=C([O-])SC[SH+]Cl
Reaction energy: 15 ± 9 kJ/mol

Reactant: C=C(OCl)SCS
Product: C=C=O.SCSCl
Reaction energy: -115 ± 2 kJ/mol

Reactant: C=C(OCl)SCS
Product: C=S.CC(=S)OCl
Reaction energy: 49 ± 2 kJ/mol

Reactant: C=CC(C)(O)C(=O)F
Product: C=CC(C)=O.F.[C-]#[O+]
Reaction energy: 67 ± 2 kJ/mol

Reactant: C=CC(C)(O)C(=O)F
Product: CC1=CCOC1(O)F
Reaction energy: -11 ± 2 kJ/mol

Reactant: C=CC(C)(O)C(=O)F
Product: C[C@@H]1O[C@]1(C)C(=O)F
Reaction energy: 37 ± 2 kJ/mol

Reactant: C=CC(C)(O)C(=O)F
Product: C#C.C/C(O)=C(/O)F
Reaction energy: 261 ± 2 kJ/mol

Reactant: C=CC(C)(O)C(=O)F
Product: C[C@@]1(C(=O)F)C[C@@H]1O
Reaction energy: 17 ± 2 kJ/mol

Reactant: C=CC(C)(O)C(=O)F
Product: C[C@@H]1C[C@@]1(O)C(=O)F
Reaction energy: 19 ± 2 kJ/mol

Reactant: O=N[C@@H]1C2=CC[C@@H]1CC2
Product: O=N[C@H]1[C@H]2CC[C@@]13C[C@@H]23
Reaction energy: 60 ± 3 kJ/mol

Reactant: CP/C(C)=C\CC(Br)ON
Product: C[C@@H]1[C@@H](C[C@H](Br)ON)P1C
Reaction energy: -8 ± 3 kJ/mol

Reactant: CP/C(C)=C\CC(Br)ON
Product: CP/C(C)=C\CC(=O)Br.N
Reaction energy: -156 ± 3 kJ/mol

Reactant: CP/C(C)=C\CC(Br)ON
Product: C.CC(=P)/C=C/C(Br)ON
Reaction energy: 80 ± 3 kJ/mol

Reactant: CP/C(C)=C\CC(Br)ON
Product: C/P=C(/C)CCC(Br)ON
Reaction energy: 0 ± 3 kJ/mol